Calculated reactions and barriers (gas phase, electronic energies; relative to separate molecules; products apart, ions in contact; from a machine-learned potential)

CNN[C:1]1=[CH:2]S1.NOC(F)[CH:3]=[S:4] → CNN[C@@:1]12S[C@@H:2]1[C@H:3]([C@@H](F)ON)[S:4]2 ([2+2] cycloaddition): formed C1-S4, C2-C3; barrier -6 ± 4 kJ/mol, ΔE -240 ± 4 kJ/mol

CNNC1=[CH:1][S:2]1.NOC(F)[CH:3]=[S:4] → CNNC([C@@H:1]1[C@@H:3]([C@@H](F)ON)[S:4]1)=[S:2] (two become one): broken C1-S2; formed C1-C3, C1-S4; barrier -3 ± 4 kJ/mol, ΔE -340 ± 4 kJ/mol

Br[SiH2]C(=[CH2:3])[NH2:4].N/C(=C/Cl)[CH:2]=[NH:1] → N/C(=C/Cl)[CH:2]([NH2:1])[CH2:3]C([SiH2]Br)=[NH:4] (addition): broken N4-H5; formed N1-H5, C2-C3; barrier 134 ± 3 kJ/mol, ΔE -76 ± 3 kJ/mol

N=C/C([NH2:1])=[CH:2]\Cl.N[C:4]([SiH2]Br)=[CH2:3] → N=CC(=[NH:1])[C@@H:2](Cl)[C@:4](N)([SiH2]Br)[CH3:3] (addition): broken N1-H5; formed C2-C4, H5-C3; barrier 142 ± 3 kJ/mol, ΔE -89 ± 3 kJ/mol

Br[SiH2]C(=[CH2:3])[NH2:4].N=C/[C:1](N)=[CH:2]\Cl → N=C[C:1](N)([CH2:2]Cl)[CH2:3]C([SiH2]Br)=[NH:4] (addition): broken N4-H5; formed C1-C3, C2-H5; barrier 168 ± 9 kJ/mol, ΔE -80 ± 3 kJ/mol

C=C([SiH2]Br)[NH2:3].N/C(=C/Cl)[CH:2]=[NH:1] → C=C([SiH2]Br)[NH:3][CH:2](/C(N)=C\Cl)[NH2:1] (addition): broken N3-H4; formed N1-H4, C2-N3; barrier 205 ± 3 kJ/mol, ΔE -62 ± 3 kJ/mol

C=C([SiH2]Br)[NH2:3].N=C/[C:1](N)=[CH:2]\Cl → C=C([SiH2]Br)[NH:3][C:1](N)(C=N)[CH2:2]Cl (addition): broken N3-H4; formed C1-N3, C2-H4; barrier 237 ± 3 kJ/mol, ΔE -60 ± 3 kJ/mol

CNCC(C)([SH:1])[NH:2]O → CNCC(C)([S-:1])[NH2+:2]O ([1,3] hydrogen shift): broken S1-H3; formed N2-H3; barrier 121 ± 2 kJ/mol, ΔE 47 ± 2 kJ/mol

CNC[C:1](C)([SH:2])[NH:3][OH:4] → CNC[C:1](C)([NH:3][SH:2])[OH:4] (rearrangement): broken C1-S2, N3-O4; formed C1-O4, S2-N3; barrier 222 ± 3 kJ/mol, ΔE -128 ± 2 kJ/mol

CNC[C:1](C)(S)[NH:2]O → CNC[C:1](C)=[SH+].O[NH-:2] (dissociation): broken C1-N2; barrier 254 ± 9 kJ/mol, ΔE 247 ± 9 kJ/mol

CS[C:1]#C[O:2][CH2:3][OH:4] → CS[CH:1]=C=[O:2].[CH2:3]=[O:4] (loss of formaldehyde): broken O2-C3, O4-H5; formed C1-H5; barrier 97 ± 2 kJ/mol, ΔE -59 ± 2 kJ/mol

CS[C:1]#C[O:2][CH2:3]O → CS[C:1](=C=[O:2])[CH2:3]O ([1,3] shift of a group): broken O2-C3; formed C1-C3; barrier 174 ± 2 kJ/mol, ΔE -145 ± 2 kJ/mol

CSC#C[O:1][CH2:2][OH:3] → CSC#C[OH:1].[CH2:2]=[O:3] (loss of formaldehyde): broken O1-C2, O3-H4; formed O1-H4; barrier 210 ± 2 kJ/mol, ΔE 79 ± 2 kJ/mol

CSC#CO[CH2:1][OH:2] → CSC#CO[CH:1]=[O:2].[H:3][H:4] (loss of hydrogen): broken C1-H3, O2-H4; formed H3-H4; barrier 384 ± 2 kJ/mol, ΔE 78 ± 2 kJ/mol

CC#C[NH+:3]1[BH-:1](C)[CH:2]1CNC → CC#C[NH:3][B:1](C)[CH2:2]CNC (rearrangement): broken B1-H4, C2-N3; formed C2-H4; barrier 174 ± 3 kJ/mol, ΔE -171 ± 3 kJ/mol

CS/[N:1]=C/[C:2](C)(C)[NH:3][OH:4] → CS[NH:1]C=[C:2](C)C.[NH:3]=[O:4] (fragmentation): broken C2-N3, O4-H5; formed N1-H5; barrier 148 ± 3 kJ/mol, ΔE 147 ± 3 kJ/mol

CS/N=[CH:1]/[C:2](C)(C)[NH:3][OH:4] → CS/N=[CH:1]/[N:3]=[C:2](C)C.[OH2:4] (loss of water): broken C1-C2, N3-O4, N3-H5; formed C1-N3, O4-H5; barrier 258 ± 9 kJ/mol, ΔE -109 ± 3 kJ/mol

CS/N=C/[C:1](C)([CH3:2])[NH:3][OH:4] → CS/N=C/[C:1](C)([NH:3][CH3:2])[OH:4] (rearrangement): broken C1-C2, N3-O4; formed C1-O4, C2-N3; barrier 331 ± 3 kJ/mol, ΔE -136 ± 3 kJ/mol

CS/N=C/[C:1](C)(C)[NH:2][OH:3] → C/[S+]=N/C=[C:1](C)C.[NH2:2][O-:3] (fragmentation): broken C1-N2, O3-H4; formed N2-H4; barrier 409 ± 9 kJ/mol, ΔE 165 ± 9 kJ/mol

C/C(O)=N\[C:1]#[N:2].C[N+:3]12[CH-][C:5]1=[CH:4]2 → C/C(O)=N\[C:1]1=[N:2][C:5]2=C[N:3](C)[CH:4]12 (two become one): broken N3-C5; formed C1-C4, N2-C5; barrier -12 ± 4 kJ/mol, ΔE -240 ± 4 kJ/mol

CC=C=C[B:1]1[CH2:2][CH2:3]1 → CC=C=C[BH:1][CH:2]=[CH2:3] (rearrangement): broken B1-C3, C2-H4; formed B1-H4; barrier 180 ± 2 kJ/mol, ΔE -54 ± 2 kJ/mol

C[CH:1]=C=C[B:2]1C[CH2:3]1 → C[C:1]#C/C=[B:2]\C[CH3:3] (rearrangement): broken C1-H4, B2-C3; formed C3-H4; barrier 238 ± 2 kJ/mol, ΔE 22 ± 2 kJ/mol

C([CH3:1])=[C:2]=[CH:3]B1CC1 → C1=[C:2]([CH2:3]B2CC2)[CH2:1]1 (rearrangement): broken C1-H4; formed C1-C2, C3-H4; barrier 368 ± 2 kJ/mol, ΔE 110 ± 2 kJ/mol

CC[C:2](C)(/C=[CH:1]/C)[CH2:3][NH2:4] → CC/[C:2](C)=C/[CH2:1]C.[CH2:3]=[NH:4] (fragmentation): broken C2-C3, N4-H5; formed C1-H5; barrier 217 ± 3 kJ/mol, ΔE 92 ± 3 kJ/mol

CCC(C)(/[CH:2]=[CH:1]/C)[CH2:3]N → CC[C@]1(C)[CH2:2][C@H:1](C)[C@H:3]1N (rearrangement): broken C3-H4; formed C1-C3, C2-H4; barrier 305 ± 3 kJ/mol, ΔE -4 ± 3 kJ/mol

CC(CN)(C[CH3:3])/[CH:2]=[CH:1]/C → C[C@@]1(CN)C[CH2:3][C@H:2]1[CH2:1]C (rearrangement): broken C3-H4; formed C1-H4, C2-C3; barrier 311 ± 9 kJ/mol, ΔE 12 ± 3 kJ/mol

C/C=C/[C:1](C)(CC)[CH2:2][NH2:3] → C/C=C/[CH:1](C)CC.[CH2:2]=[NH:3] (fragmentation): broken C1-C2, N3-H4; formed C1-H4; barrier 417 ± 3 kJ/mol, ΔE 93 ± 3 kJ/mol

O=[C:1]1C=C2NC[CH:2]21 → O=[C:1]=CC1=[CH:2]CN1 (ring opening): broken C1-C2; barrier 39 ± 2 kJ/mol, ΔE -94 ± 2 kJ/mol

C1=C2C(C[NH:2]2)C1=[O:1] → C1=C([OH:1])C2C[N:2]=C12 ([1,5] hydrogen shift): broken N2-H3; formed O1-H3; barrier 314 ± 3 kJ/mol, ΔE 80 ± 2 kJ/mol

C[C:1]1([OH:2])C(=N)CC[O:3]1 → C[C:1](C(=N)CC[OH:3])=[O:2] (rearrangement): broken C1-O3, O2-H4; formed O3-H4; barrier 197 ± 2 kJ/mol, ΔE 12 ± 2 kJ/mol

N=C1CC[O:3][C:2]1(O)[CH3:1] → N=C(CC[OH:3])[C:2](O)=[CH2:1] (rearrangement): broken C1-H4, C2-O3; formed O3-H4; barrier 255 ± 2 kJ/mol, ΔE 37 ± 2 kJ/mol

CC1(O)C(=N)[CH2:2]C[O:1]1 → CC1(O)C([NH-])=[CH:2]C[OH+:1]1 (hydrogen shift): broken C2-H3; formed O1-H3; barrier 311 ± 2 kJ/mol, ΔE 251 ± 2 kJ/mol

C[C:1]1(O)C(=[NH:4])C[CH2:3][O:2]1 → C/[C:1](O)=C(\C[CH:3]=[O:2])[NH2:4] (rearrangement): broken C1-O2, C3-H5; formed N4-H5; barrier 330 ± 2 kJ/mol, ΔE 19 ± 2 kJ/mol

N=C1CCO[C:2]1([CH3:1])[OH:3] → N=C1CCO[C:2]1=[O:3].[CH4:1] (loss of methane): broken C1-C2, O3-H4; formed C1-H4; barrier 364 ± 2 kJ/mol, ΔE 1 ± 2 kJ/mol

NSC(=O)[C:1]1(Cl)[CH2:2][O:3][CH2:4]1 → NSC(=O)[C:1](Cl)=[CH2:4].[CH2:2]=[O:3] (retro-[2+2] cycloaddition): broken C1-C2, O3-C4; barrier 226 ± 9 kJ/mol, ΔE 33 ± 3 kJ/mol

N[S:1][C:2](=O)[C:3]1(Cl)CO[CH2:4]1 → N[S:1][C:3]1(Cl)CO[CH2:4][C:2]1=O (rearrangement): broken S1-C2, C3-C4; formed S1-C3, C2-C4; barrier 260 ± 3 kJ/mol, ΔE -54 ± 3 kJ/mol

N[S:1][C:2](=O)[C:3]1([Cl:4])COC1 → N[S:1][C:3]1([C:2](=O)[Cl:4])COC1 (rearrangement): broken S1-C2, C3-Cl4; formed S1-C3, C2-Cl4; barrier 284 ± 3 kJ/mol, ΔE 1 ± 3 kJ/mol

NSC(=O)[C:1]1([Cl:2])CO[CH2:3]1 → NSC(=O)[C:1]1=[CH:3]OC1.[ClH:2] (loss of hydrogen chloride): broken C1-Cl2, C3-H4; formed Cl2-H4; barrier 285 ± 3 kJ/mol, ΔE 65 ± 3 kJ/mol